Computed reactions and their energies (gas phase, no zero-point energy; products apart; closed-shell steps only; machine-learned potential)

C=CC(C)CC(C)=C=O

| product | reaction energy (kcal/mol) |
|---|---|
| C[C@H]1C[C@]2(C)C(=O)C[C@H]12 | -2.1 ± 0.4 |
| C=C1CC(C)CCC1=O | -27.2 ± 0.4 |
| C=C1C[C@H](C)[C@H](C)C1=O | -26.1 ± 0.4 |
| C=C[C@]1(C)C[C@]1(C)C=O | 1.8 ± 0.4 |
| C=C(C)C=O.C=C=CC | 29.5 ± 0.4 |
| C[C@H]1CC(=C=O)C[C@H]1C | -16.7 ± 0.4 |


OCC#COCF

| product | reaction energy (kcal/mol) |
|---|---|
| O=C=C(CO)CF | -37.8 ± 0.5 |
| C=C=C(O)OCF | -12.5 ± 0.5 |
| C#COCF.C=O | 19.7 ± 0.5 |
| FCO/C=C1\CO1 | -0.8 ± 0.5 |
| C=O.OCC#CF | 24.8 ± 0.5 |


N/C(=C\[SiH2]O)SC(N)N

| product | reaction energy (kcal/mol) |
|---|---|
| N=CN.NC(=S)C[SiH2]O | -6.4 ± 0.6 |
| N=C(C[SiH2]O)SC(N)N | -7.2 ± 0.6 |
| N.N=CS/C(N)=C/[SiH2]O | 13.4 ± 0.6 |
| N/C(S)=C\[SiH2]O.N=CN | 10.5 ± 0.6 |


CC#CC/C=C/C(C)(N)O

| product | reaction energy (kcal/mol) |
|---|---|
| CC#CC/C=C/C(C)=N.O | 7.9 ± 0.7 |
| C=C=C1C[C@H]1C[C@](C)(N)O | 16.8 ± 0.7 |
| C=CCC#CC.CC(N)=O | -1.5 ± 0.7 |
| CC#CCC[C@H]1O[C@]1(C)N | 8.2 ± 0.7 |
| C.CC#CC/C=C/C(=N)O | 4.6 ± 0.7 |


CCC/C(SOCC)=C(\C)F

| product | reaction energy (kcal/mol) |
|---|---|
| CC=O.CCCC(=S)C(C)F | -5.2 ± 0.8 |
| C=C(F)C(=S)CCC.CCO | 7.0 ± 0.8 |
| C=C=C(CCC)SOCC.F | 26.0 ± 0.8 |


BC1=CCCC1=S

| product | reaction energy (kcal/mol) |
|---|---|
| B/C(C=C)=C1/CS1 | 27.2 ± 0.5 |
| BC1=CCC=C1S | 3.1 ± 0.5 |
| BC1=C(S)CC=C1 | 1.0 ± 0.5 |


CC1=C(Cl)NO1

| product | reaction energy (kcal/mol) |
|---|---|
| CC(=O)C(=N)Cl | -65.7 ± 0.4 |


C=C1CONC1(S)Br

| product | reaction energy (kcal/mol) |
|---|---|
| Br.C=C1CONC1=S | 0.8 ± 0.6 |
| Br.C=C1CON=C1S | -1.0 ± 0.6 |
| C=C1CO[NH2+]C1([S-])Br | 18.2 ± 0.6 |
| C=C1CON=C1Br.S | 3.9 ± 0.6 |
| C[C@]12CON[C@@]1(Br)S2 | -3.6 ± 0.6 |